Computed reactant, transition state and product (electronic energies, gas phase; from a machine-learned potential, ±0.6 kcal/mol)

C=C1P[C@@]2(N)N[C@H]2OC1=O → C=C1PC(N)(C=N)OC1=O

Reactant (Å):
C -1.47 1.84 1.37
C -0.86 0.69 1.07
P 0.94 0.50 1.23
C 1.12 -0.24 -0.45
N 1.74 0.65 -1.38
N 1.27 -1.71 -0.51
C 0.03 -1.09 -0.93
O -1.10 -1.41 -0.17
C -1.70 -0.46 0.62
O -2.84 -0.63 0.95
H -2.54 1.94 1.26
H -0.91 2.69 1.72
H 0.91 -0.74 1.89
H 2.70 0.85 -1.14
H 1.70 0.31 -2.33
H 1.81 -1.99 -1.33
H -0.21 -1.08 -1.98

Transition state (Å), 30.2 kcal/mol above it:
C -1.39 1.66 1.79
C -0.79 0.71 1.06
P 1.04 0.75 1.01
C 1.10 0.06 -0.70
N 1.64 0.76 -1.66
N 1.05 -2.07 -0.12
C 0.45 -1.22 -0.96
O -1.19 -0.92 -0.72
C -1.67 -0.31 0.35
O -2.81 -0.45 0.73
H -2.46 1.64 1.90
H -0.82 2.43 2.29
H 1.27 -0.53 1.56
H 2.16 1.60 -1.46
H 1.59 0.44 -2.62
H 1.10 -2.99 -0.54
H 0.32 -1.45 -2.02

Product (Å), at -19.9 kcal/mol:
C -1.22 1.91 1.92
C -0.72 0.95 1.14
P 1.00 0.38 1.01
C 0.53 -0.32 -0.67
N 0.93 0.60 -1.70
N 1.97 -2.19 -0.17
C 1.16 -1.65 -0.97
O -0.90 -0.55 -0.68
C -1.61 0.22 0.18
O -2.81 0.27 0.15
H -2.28 2.13 1.88
H -0.59 2.46 2.60
H 0.80 -0.83 1.70
H 0.68 1.56 -1.47
H 0.49 0.36 -2.58
H 2.32 -3.07 -0.54
H 0.86 -2.08 -1.93

Changing bonds at start, saddle and product (Å; atoms numbered as listed): C4–N6 1.49, 2.21, 2.41; C7–O8 1.40, 1.69, 2.35; C4–O8 2.53, 2.49, 1.46


OB(P)C1CCCO1 → C1=COCC1.OBP

Reactant (Å):
O -1.80 0.04 -1.56
B -0.82 -0.81 -1.15
P -0.93 -2.72 -1.41
C 0.46 -0.18 -0.48
C 0.30 -0.12 1.05
C 1.09 1.13 1.40
C 0.76 2.03 0.23
O 0.70 1.17 -0.91
H -2.57 -0.40 -1.91
H -0.29 -3.08 -0.20
H -2.24 -2.90 -0.91
H 1.36 -0.76 -0.71
H -0.75 0.02 1.33
H 0.66 -1.02 1.54
H 2.16 0.91 1.42
H 0.81 1.57 2.36
H 1.50 2.80 0.03
H -0.22 2.51 0.37

Transition state (Å), 49.2 kcal/mol above it:
O -1.53 0.38 -0.96
B -0.79 -0.68 -0.37
P -0.99 -2.55 -0.98
C 0.91 -0.34 -0.57
C 0.59 -0.20 0.79
C 0.60 1.27 1.11
C 0.77 1.92 -0.27
O 1.16 0.88 -1.18
H -2.44 0.36 -0.69
H 0.08 -3.07 -0.22
H -1.96 -3.00 -0.06
H 1.47 -1.16 -1.00
H -0.98 -0.75 0.87
H 0.80 -0.96 1.53
H 1.45 1.46 1.77
H -0.31 1.60 1.62
H 1.55 2.68 -0.28
H -0.17 2.35 -0.61

Product (Å), at 24.0 kcal/mol:
O -1.99 -0.23 -0.62
B -1.56 -1.19 0.23
P -1.18 -2.94 -0.46
C 1.40 -0.07 -0.73
C 1.41 0.02 0.60
C 0.92 1.39 0.98
C 0.97 2.10 -0.38
O 1.03 1.07 -1.39
H -2.09 0.63 -0.21
H -1.84 -3.65 0.56
H -2.24 -3.00 -1.39
H 1.62 -0.91 -1.37
H -1.36 -0.94 1.38
H 1.64 -0.78 1.28
H 1.56 1.89 1.71
H -0.09 1.36 1.40
H 1.87 2.70 -0.48
H 0.10 2.72 -0.60

Bond lengths, start to saddle to product (Å; atoms in order): B2–C4 1.58, 1.75, 3.31; C5–H13 1.09, 1.66, 3.03; B2–H13 2.61, 1.25, 1.20